Calculated reaction energies (gas phase, electronic energies; reactants and products apart; closed-shell steps only; ±0.7 kcal/mol)

**C[C@@H]1C[C@]1(F)[C@H](S)CN**

| product | reaction energy (kcal/mol) |
|---|---|
| CC1C/C1=C(\S)CN.F | 20 |
| CC(C)/C(F)=C(/S)CN | -9 |
| C=C[C@@](C)(F)[C@H](S)CN | -8 |
| CN.C[C@@H]1C[C@]1(F)C=S | 24 |
| C[C@@H]1C[C@H](F)[C@H](S)CN1 | -25 |

**CC=C=NCC(C)P**

| product | reaction energy (kcal/mol) |
|---|---|
| C/C=C\N1CC(C)P1 | -11 |
| C=CP.C=N/C=C\C | 19 |
| CCC1=NCC(P)C1 | -29 |

**C1CC[SiH2]C1.C=C1CCC1=S**

| product | reaction energy (kcal/mol) |
|---|---|
| CC1=C(S[SiH]2CCCC2)CC1 | -45 |
| SC1=C(C[SiH]2CCCC2)CC1 | -29 |
| C[C@@]1([C@H]2CCC[SiH2]2)CCC1=S | -25 |
| SC1=C(CC2CCC[SiH2]2)CC1 | -18 |
| SC1=C(CC2CC[SiH2]C2)CC1 | -20 |

**C=CC(S)C=C.N/C(O)=C\SP**

| product | reaction energy (kcal/mol) |
|---|---|
| C=C[C@@H](S)[C@@H](C)[C@@H](SP)C(=N)O | -31 |